Calculated reactions, lowest barriers found (gas phase, no zero-point energy; products apart; from a machine-learned potential, ±3 kJ/mol)

reactant: CNCC1NCCN1CO
product: C=O.CNCC1NCCN1
barrier: 170 kJ/mol
reaction energy: 82 kJ/mol

reactant: CNCC1NCCN1CO
product: CNC/C=N/CCNCO
barrier: 243 kJ/mol
reaction energy: 45 kJ/mol

reactant: CNCC1NCCN1CO
product: CNC/C=N\CCNCO
barrier: 288 kJ/mol
reaction energy: 49 kJ/mol

reactant: CNCC1NCCN1CO
product: C[NH2+]C[C-]1NCCN1CO
barrier: 291 kJ/mol
reaction energy: 279 kJ/mol

reactant: CNCC1NCCN1CO
product: C=NC(CNC)NCCO
barrier: 367 kJ/mol
reaction energy: 46 kJ/mol